Calculated barriers (gas phase, electronic energies; ±0.7 kcal/mol)

reactant: C/N=C(C)/N=C(\C)C#N
product: C=C(C#N)/N=C(/C)NC
barrier: 27.0 kcal/mol

reactant: C/N=C(C)/N=C(\C)C#N
product: C/N=C1\CN1C(C)=C=N
barrier: 102.7 kcal/mol

reactant: CP1=CN=NC=P=1C#CCl
product: CP1=CN2N=CP=1=C=C2Cl
barrier: 32.7 kcal/mol

reactant: CP1=CN=NC=P=1C#CCl
product: CP1C2N=NC=P1=C=C2Cl
barrier: 39.9 kcal/mol

reactant: CP1=CN=NC=P=1C#CCl
product: C=P/C=N\N=C/P=C=CCl
barrier: 46.8 kcal/mol